Computed reactions, easiest found (gas phase, no zero-point energy; reactants and products apart; ±0.5 kcal/mol)

# Br.C=C(C)S

| product | reaction energy (kcal/mol) | barrier (kcal/mol) |
|---|---|---|
| CC(C)(S)Br | -20 | 19 |
| CC(S)CBr | -19 | 41 |
| C=C(C)Br.S | +2 | 56 |